Loss of hydrogen sulfide, calculated barrier and reaction energy (gas phase, no zero-point energy; products apart; closed-shell steps only)

barrier, reaction energy in kJ/mol
CC(N)(S)/C=C\S>>C/C(N)=C\C=S.S  88 ± 2  25 ± 2
CCC(O)(S)ON>>CCC(=O)ON.S  153 ± 2  -10 ± 2
CC(Cl)CNCS>>C=NCC(C)Cl.S  179 ± 2  71 ± 2
C[C@H](O)/C(CN)=N/[C@@H](C)S>>C/C=N\C(=C\N)C(C)O.S  209 ± 3  72 ± 3
NC[C@@H](C(F)F)[C@@H](O)S>>NCC(C=O)C(F)F.S  216 ± 3  52 ± 3
C#COC(=O)C(O)S>>C#COC(=O)C=O.S  226 ± 2  74 ± 2
C[C@@]12OCC[C@@H]1[C@@]2(N)S>>C[C@@]12OCC[C@@H]1C2=N.S  243 ± 3  129 ± 3
FC1(S)C=CCC1>>FC1=CCC=C1.S  255 ± 9  79 ± 2
O/C(S)=C1/CNCCC1=S>>O=C=C1CNCCC1=S.S  264 ± 3  94 ± 3
N=C1CCC1(S)[SiH2]O>>N=C1CC=C1[SiH2]O.S  281 ± 3  107 ± 2
O=C1C[C@@](S)(Cl)C[C@H]1CBr>>O=C1CC(Cl)=CC1CBr.S  291 ± 9  80 ± 3
C[C@@H]1[C@H]([C@@H](C)S)C(=S)[C@H]1Br>>C=C[C@@H]1C(=S)[C@@H](Br)[C@@H]1C.S  293 ± 3  95 ± 3